Loss of fluoromethane, calculated barrier and reaction energy (gas phase, no zero-point energy; products apart; closed-shell steps only; from a machine-learned potential, ±3 kJ/mol)

(barrier, reaction energy; kJ/mol)
COC1(F)C=NC(=O)S1 | CF.O=C1C=NC(=O)S1 | 314 | 17
CC[C@H](C)[C@@](F)(C=O)SC | CCC(C)C(=S)C=O.CF | 336 | 84
COCC(N)(N)CF | CF.COCC(=N)N | 351 | 57
CNC=C=C(CF)OC | C/N=C/C#COC.CF | 372 | 132
CCC(O)(F)CC | C=C(O)CC.CF | 461 | 143